Computed activation energies (gas phase, electronic energies; relative to separate molecules; ±0.7 kcal/mol)

CCPO.O=NC(O)NO

| product | barrier (kcal/mol) | kind |
|---|---|---|
| CC[PH](O)=NC(O)N=O.O | 28.9 |  |
| CC.O=NC(O)NOPO | 58.3 |  |
| CC.O=NC(NO)OPO | 63.6 |  |
| CCP(O)OC(N=O)NO.[H][H] | 67.8 |  |